Calculated reactions, lowest barriers found (gas phase, no zero-point energy; reactants and products apart; closed-shell steps only; machine-learned potential)

{
 "reactant": "C[C@@H](O)C[C@H](F)CO",
 "reactions_kcal_mol": [
  {
   "product": "CC(O)/C=C/CO.F",
   "barrier": 57.4,
   "reaction_energy": 16.6,
   "error": 0.6,
   "type": "loss of hydrogen fluoride"
  },
  {
   "product": "CC(O)C/C=C/O.F",
   "barrier": 64.7,
   "reaction_energy": 12.3,
   "error": 0.6,
   "type": "loss of hydrogen fluoride"
  },
  {
   "product": "C/C=C/C(F)CO.O",
   "barrier": 71.4,
   "reaction_energy": 14.3,
   "error": 0.6,
   "type": "loss of water"
  },
  {
   "product": "C=CCC(F)CO.O",
   "barrier": 74.5,
   "reaction_energy": 16.1,
   "error": 0.6,
   "type": "loss of water"
  },
  {
   "product": "C=C(F)CC(C)O.O",
   "barrier": 79.8,
   "reaction_energy": 11.7,
   "error": 0.6,
   "type": "loss of water"
  },
  {
   "product": "CC(F)CO.CC=O",
   "barrier": 91.9,
   "reaction_energy": 13.6,
   "error": 0.6,
   "type": "loss of acetaldehyde"
  },
  {
   "product": "C.O=CCC(F)CO",
   "barrier": 92.1,
   "reaction_energy": 12.5,
   "error": 0.6,
   "type": "loss of methane"
  }
 ]
}

{
 "reactant": "COC[OH+][B-](F)(F)F",
 "reactions_kcal_mol": [
  {
   "product": "COCOB(F)F.F",
   "barrier": 33.3,
   "reaction_energy": 14.9,
   "error": 0.6,
   "type": "loss of hydrogen fluoride"
  },
  {
   "product": "COCF.OB(F)F",
   "barrier": 36.0,
   "reaction_energy": 22.4,
   "error": 0.6
  },
  {
   "product": "C.FB(F)F.O=CO",
   "barrier": 88.1,
   "reaction_energy": -4.7,
   "error": 2.1
  }
 ]
}

{
 "reactant": "C=C1C(=N)C1=S.CC#C/C=N\\Br",
 "reactions_kcal_mol": [
  {
   "product": "CC1=C(/C=N\\Br)CC2=C(S1)C2=N",
   "barrier": 13.2,
   "reaction_energy": -55.8,
   "error": 0.9,
   "type": "[4+2] cycloaddition"
  },
  {
   "product": "CC1=C(/C=N\\Br)SC2=C(C1)C2=N",
   "barrier": 16.4,
   "reaction_energy": -55.2,
   "error": 0.9,
   "type": "[4+2] cycloaddition"
  },
  {
   "product": "C=C=C=CN(Br)SC1=C(C)C1=N",
   "barrier": 29.6,
   "reaction_energy": -7.6,
   "error": 2.2,
   "type": "addition"
  }
 ]
}

{
 "reactant": "C=C(N=O)C(C)(O)C=O",
 "reactions_kcal_mol": [
  {
   "product": "CC(=O)/C(C)=N\\O.[C-]#[O+]",
   "barrier": 41.5,
   "reaction_energy": -25.8,
   "error": 0.6,
   "type": "loss of carbon monoxide"
  },
  {
   "product": "C/C(O)=C(/C)N=O.[C-]#[O+]",
   "barrier": 47.6,
   "reaction_energy": -10.7,
   "error": 0.6,
   "type": "loss of carbon monoxide"
  },
  {
   "product": "C[C@@]1(O)C2=NO[C@H]1OC2",
   "barrier": 48.7,
   "reaction_energy": 39.0,
   "error": 0.7
  },
  {
   "product": "C=C=NO.CC(=O)C=O",
   "barrier": 50.5,
   "reaction_energy": 17.9,
   "error": 0.7
  },
  {
   "product": "C[C@@]1(O)C2=NO[C@@H]1OC2",
   "barrier": 51.6,
   "reaction_energy": 39.6,
   "error": 0.7
  },
  {
   "product": "C=C(C=O)C(=C)N=O.O",
   "barrier": 73.3,
   "reaction_energy": 13.2,
   "error": 0.7,
   "type": "loss of water"
  },
  {
   "product": "C.C=C(N=O)C(=O)C=O",
   "barrier": 92.6,
   "reaction_energy": 18.8,
   "error": 0.6,
   "type": "loss of methane"
  },
  {
   "product": "C=C(N=O)C(C)=O.C=O",
   "barrier": 105.2,
   "reaction_energy": 21.2,
   "error": 0.7,
   "type": "loss of formaldehyde"
  }
 ]
}

{
 "reactant": "C=C1C=C(C)N1",
 "reactions_kcal_mol": [
  {
   "product": "C=C=CC(C)=N",
   "barrier": 32.0,
   "reaction_energy": -6.4,
   "error": 0.5,
   "type": "ring opening"
  },
  {
   "product": "CC1=CC(C)=N1",
   "barrier": 69.1,
   "reaction_energy": 19.8,
   "error": 0.4,
   "type": "[1,5] hydrogen shift"
  },
  {
   "product": "C=C1[CH-]C(=C)[NH2+]1",
   "barrier": 73.5,
   "reaction_energy": 35.2,
   "error": 0.5,
   "type": "[1,3] hydrogen shift"
  }
 ]
}

{
 "reactant": "C/C(=C\\N)PO",
 "reactions_kcal_mol": [
  {
   "product": "C/C(CN)=P\\O",
   "barrier": 45.8,
   "reaction_energy": 2.5,
   "error": 0.4,
   "type": "[1,3] hydrogen shift"
  },
  {
   "product": "CC(C=[NH2+])P[O-]",
   "barrier": 51.6,
   "reaction_energy": 18.6,
   "error": 0.5,
   "type": "[1,3] hydrogen shift"
  },
  {
   "product": "C/C=C\\N.O=P",
   "barrier": 52.1,
   "reaction_energy": 31.2,
   "error": 0.5
  },
  {
   "product": "C=C(C=N)PO.[H][H]",
   "barrier": 68.7,
   "reaction_energy": 32.7,
   "error": 0.4,
   "type": "loss of hydrogen"
  },
  {
   "product": "CC(=P)C=N.O",
   "barrier": 74.5,
   "reaction_energy": 32.5,
   "error": 0.4,
   "type": "loss of water"
  }
 ]
}

{
 "reactant": "OC1=C(CCCBr)[SiH2]1",
 "reactions_kcal_mol": [
  {
   "product": "O=C=C([SiH3])CCCBr",
   "barrier": 57.5,
   "reaction_energy": -24.5,
   "error": 0.7
  },
  {
   "product": "Br.C=CCC1=C(O)[SiH2]1",
   "barrier": 58.2,
   "reaction_energy": 22.5,
   "error": 0.6,
   "type": "loss of hydrogen bromide"
  },
  {
   "product": "O=C1[SiH2]C1CCCBr",
   "barrier": 74.6,
   "reaction_energy": 5.5,
   "error": 0.6
  },
  {
   "product": "O[SiH2]C#CCCCBr",
   "barrier": 77.7,
   "reaction_energy": -46.9,
   "error": 2.1
  },
  {
   "product": "C=C1[SiH2]C1=O.CCBr",
   "barrier": 80.1,
   "reaction_energy": 32.8,
   "error": 0.6
  }
 ]
}

{
 "reactant": "CP(C)CS(=O)(=O)Cl",
 "reactions_kcal_mol": [
  {
   "product": "CP(C)C=S(=O)=O.Cl",
   "barrier": 53.7,
   "reaction_energy": 34.3,
   "error": 0.6,
   "type": "loss of hydrogen chloride"
  },
  {
   "product": "C=S(=O)(Cl)OP(C)C",
   "barrier": 58.0,
   "reaction_energy": 35.5,
   "error": 0.6,
   "type": "[1,3] shift of a group"
  },
  {
   "product": "CP(C)C=S(=O)(O)Cl",
   "barrier": 64.1,
   "reaction_energy": 39.0,
   "error": 0.6,
   "type": "[1,3] hydrogen shift"
  },
  {
   "product": "C=PC.C=S(=O)(O)Cl",
   "barrier": 69.6,
   "reaction_energy": 76.7,
   "error": 0.6
  },
  {
   "product": "CP(C)S(=O)(=O)CCl",
   "barrier": 73.4,
   "reaction_energy": 5.1,
   "error": 0.6
  }
 ]
}

{
 "reactant": "CNC[C@@]1(Br)NN[C@@H]1F",
 "reactions_kcal_mol": [
  {
   "product": "Br.CNCC1=NNC1F",
   "barrier": 29.8,
   "reaction_energy": 15.5,
   "error": 0.6,
   "type": "loss of hydrogen bromide"
  },
  {
   "product": "CNCC1(Br)C=NN1.F",
   "barrier": 53.5,
   "reaction_energy": 10.2,
   "error": 0.7,
   "type": "loss of hydrogen fluoride"
  },
  {
   "product": "CNCC1(Br)[CH-][NH+]=N1.F",
   "barrier": 55.6,
   "reaction_energy": 37.0,
   "error": 0.7,
   "type": "loss of hydrogen fluoride"
  },
  {
   "product": "CNCC(=N)Br.N=CF",
   "barrier": 56.3,
   "reaction_energy": -19.1,
   "error": 2.1,
   "type": "retro-[2+2] cycloaddition"
  },
  {
   "product": "CNC.FC1NN=C1Br",
   "barrier": 102.4,
   "reaction_energy": 27.2,
   "error": 0.6,
   "type": "loss of dimethylamine"
  }
 ]
}

{
 "reactant": "O=C(F)F.OCOC(O)Br",
 "reactions_kcal_mol": [
  {
   "product": "F.O=C(F)OCOC(O)Br",
   "barrier": 37.4,
   "reaction_energy": -6.3,
   "error": 0.7
  },
  {
   "product": "OC(Br)OCOC(O)(F)F",
   "barrier": 41.0,
   "reaction_energy": -9.1,
   "error": 0.7,
   "type": "addition"
  },
  {
   "product": "OCOC(Br)OC(O)(F)F",
   "barrier": 45.7,
   "reaction_energy": -5.8,
   "error": 0.7,
   "type": "addition"
  }
 ]
}

{
 "reactant": "C=CC(Cl)CCC=N",
 "reactions_kcal_mol": [
  {
   "product": "C=C/C=C/CC=N.Cl",
   "barrier": 54.1,
   "reaction_energy": 14.8,
   "error": 0.6,
   "type": "loss of hydrogen chloride"
  },
  {
   "product": "C=C=CCCC=N.Cl",
   "barrier": 70.6,
   "reaction_energy": 29.5,
   "error": 0.6,
   "type": "loss of hydrogen chloride"
  },
  {
   "product": "C#N.C=CC(Cl)CC",
   "barrier": 101.9,
   "reaction_energy": 8.1,
   "error": 0.6,
   "type": "loss of hydrogen cyanide"
  }
 ]
}

{
 "reactant": "SS/C(=C1\\CP1)C1CCCO1",
 "reactions_kcal_mol": [
  {
   "product": "CC1=P[O+]2CCCC2[C-]1SS",
   "barrier": 38.4,
   "reaction_energy": 1.3,
   "error": 0.8
  },
  {
   "product": "SS[C@@]1([C@H]2CCCO2)[C@H]2CP21",
   "barrier": 40.6,
   "reaction_energy": -8.9,
   "error": 2.2
  },
  {
   "product": "C=C(P)/C(SS)=C1/CCCO1",
   "barrier": 42.4,
   "reaction_energy": -11.9,
   "error": 2.1
  },
  {
   "product": "C=[PH]=C=C(SS)C1CCCO1",
   "barrier": 54.8,
   "reaction_energy": 40.9,
   "error": 2.1,
   "type": "ring opening"
  },
  {
   "product": "S=S1C(C2CCCO2)C12CP2",
   "barrier": 54.9,
   "reaction_energy": 8.2,
   "error": 2.1
  },
  {
   "product": "S.S=C(C1=[PH]=C1)C1CCCO1",
   "barrier": 57.6,
   "reaction_energy": 28.6,
   "error": 0.8,
   "type": "loss of hydrogen sulfide"
  }
 ]
}